Calculated reaction energies (electronic energies, gas phase; products apart; closed-shell steps only; ±0.7 kcal/mol)

product, reaction energy (kcal/mol)

C/C=C/C(C)(OC)SCC
C=C(/C=C/C)SCC.CO	+16  (loss of methanol)
CCS[C@@]1(OC)C[C@H]1CC	+8